Computed barriers and reaction energies (electronic energies, gas phase; relative to separate molecules; products apart, ions in contact; closed-shell steps only)

ClC1(Cl)O[C:2]1=[O:1].S=C=C1C(=[CH2:3])[CH2:4]1>>S=C=C1C([CH2:3][C:2]2([OH:1])OC2(Cl)Cl)=[CH:4]1
broken C4–H5; formed O1–H5, C2–C3
activation energy 36 ± 1 kcal/mol   ΔE -7 ± 1 kcal/mol

---

NC(=[CH2:1])[CH:2](N)[CH:3](O)[OH:4]>>N/C([CH3:1])=[CH:2]/N.O[CH:3]=[O:4]
broken C2–C3, O4–H5; formed C1–H5
activation energy 30 ± 1 kcal/mol   ΔE 5 ± 1 kcal/mol

C=C(N)C(N)[CH:1]([OH:2])[OH:3]>>C=C(N)C(N)[CH:1]=[O:3].[OH2:2]
broken C1–O2, O3–H4; formed O2–H4
activation energy 45 ± 1 kcal/mol   ΔE 11 ± 1 kcal/mol

NC(C(=[CH2:1])[NH2:2])C(O)O>>NC(C([CH3:1])=[NH:2])C(O)O
broken N2–H3; formed C1–H3
activation energy 66 ± 1 kcal/mol   ΔE -4 ± 1 kcal/mol

C=C(N)[CH:1](N)[CH:2](O)[OH:3]>>C=C(N)[CH2:1]N.O[CH:2]=[O:3]
broken C1–C2, O3–H4; formed C1–H4
activation energy 78 ± 1 kcal/mol   ΔE 4 ± 1 kcal/mol

---

C#C[CH2:1][Cl:2].N[NH2:3]>>C#C[CH2:1][NH2+:3]N.[Cl-:2]
broken C1–Cl2; formed C1–N3
activation energy 48 ± 1 kcal/mol   ΔE -12 ± 1 kcal/mol

ClC[C:1]#[CH:2].N[NH2:3]>>N[NH:3][C:1](CCl)=[CH2:2]
broken N3–H4; formed C1–N3, C2–H4
activation energy 74 ± 1 kcal/mol   ΔE -42 ± 1 kcal/mol

---

C#CO/C=C(/C)[N:1]([CH3:2])[OH:3]>>C#CO/C=C(/C)[N:1]=[CH2:2].[OH2:3]
broken N1–O3, C2–H4; formed O3–H4
activation energy 54 ± 1 kcal/mol   ΔE -25 ± 1 kcal/mol

---

ClC[C:1]#[N:2].[BH3:3]>>ClC/[CH:1]=[N:2]\[BH2:3]
broken B3–H4; formed C1–H4, N2–B3
activation energy 0 ± 1 kcal/mol   ΔE -45 ± 1 kcal/mol

ClC[C:1]#[N:2].[BH3:3]>>ClC[C:1](=[NH:2])[BH2:3]
broken B3–H4; formed C1–B3, N2–H4
activation energy 15 ± 1 kcal/mol   ΔE -18 ± 1 kcal/mol

---

O=[N+]([CH2:1]Cl)[O-:2]>>[O-]/[N+](=[CH:1]\Cl)[OH:2]
broken C1–H3; formed O2–H3
activation energy 62 ± 1 kcal/mol   ΔE 13 ± 1 kcal/mol

[O-][N+:2]([CH2:1]Cl)=[O:3]>>O=[N:2][O:3][CH2:1]Cl
broken C1–N2; formed C1–O3
activation energy 66 ± 1 kcal/mol   ΔE -3 ± 1 kcal/mol

O=[N+]([CH2:1][Cl:3])[O-:2]>>[O-][N+](=[CH2:1])[O:2][Cl:3]
broken C1–Cl3; formed O2–Cl3
activation energy 79 ± 2 kcal/mol   ΔE 54 ± 1 kcal/mol

O=[N+:3]([CH2:1][Cl:2])[O-:4]>>O=[N:3][Cl:2].[CH2:1]=[O:4]
broken C1–Cl2, C1–N3, N3–O4; formed C1–O4, Cl2–N3
activation energy 91 ± 1 kcal/mol   ΔE 8 ± 1 kcal/mol

---

C/C(=N\O[C@H](N)P)[C@H:1]([OH:2])[F:3]>>C/C(=N\OC(N)P)[CH:1]=[O:2].[FH:3]
broken C1–F3, O2–H4; formed F3–H4
activation energy 47 ± 1 kcal/mol   ΔE 8 ± 1 kcal/mol

C/C(=N\[O:1][C@H:2](N)[PH2:3])[C@H](O)F>>C/C(=N\[OH:1])C(O)F.N[CH:2]=[PH:3]
broken O1–C2, P3–H4; formed O1–H4
activation energy 49 ± 1 kcal/mol   ΔE 11 ± 1 kcal/mol

C/[C:1](=N\[O:2][C@H:3](N)[PH2:4])[C@H](O)F>>C[C@@H:1](N=[O:2])[C@H](O)F.N[CH:3]=[PH:4]
broken O2–C3, P4–H5; formed C1–H5
activation energy 49 ± 1 kcal/mol   ΔE 29 ± 1 kcal/mol

C/[C:1](=N\[O:2][C@@H:3](P)[NH2:4])[C@H](O)F>>C[C@H:1](N=[O:2])[C@H](O)F.P[CH:3]=[NH:4]
broken O2–C3, N4–H5; formed C1–H5
activation energy 56 ± 1 kcal/mol   ΔE 35 ± 1 kcal/mol

C/C(=N\O[C@H:1]([NH2:2])[PH2:3])[C@H](O)F>>C/C(=N\O[CH:1]=[NH:2])C(O)F.[PH3:3]
broken C1–P3, N2–H4; formed P3–H4
activation energy 57 ± 1 kcal/mol   ΔE 16 ± 1 kcal/mol

---

COC(C=[CH2:3])=[CH2:2].ClCC1CC[CH2:1]1>>CO/C(=C/[CH2:3][C@@H:1]1CC[C@H]1CCl)[CH3:2]
broken C1–H4; formed C1–C3, H4–C2
activation energy 58 ± 2 kcal/mol   ΔE -24 ± 1 kcal/mol